Calculated reaction path (gas phase, no zero-point energy; machine-learned potential, ±0.04 eV)

Cc1ccc(C(C)(N)C#N)cc1 → CC(=N)C#N.Cc1ccccc1

Reactant (Å):
C -0.130 -0.852 1.854
N -1.474 -0.745 2.429
C 0.798 -0.274 2.848
N 1.541 0.173 3.613
C 0.207 -2.339 1.712
C 0.029 -0.129 0.515
C -0.808 -0.486 -0.543
C -0.719 0.157 -1.769
C 0.206 1.179 -1.980
C 0.280 1.903 -3.295
C 1.047 1.524 -0.926
C 0.962 0.882 0.306
H -2.128 -1.230 1.825
H -1.763 0.225 2.452
H 1.230 -2.468 1.367
H 0.078 -2.834 2.671
H -0.464 -2.793 0.984
H -1.543 -1.272 -0.417
H -1.381 -0.138 -2.574
H -0.182 2.887 -3.218
H -0.238 1.351 -4.077
H 1.313 2.048 -3.606
H 1.778 2.311 -1.063
H 1.627 1.178 1.106

Transition state (Å), 4.50 eV above it:
C -0.199 -1.137 2.173
N -1.435 -0.900 2.718
C 0.894 -0.476 2.886
N 1.777 0.028 3.439
C 0.194 -2.472 1.597
C -0.159 0.075 0.559
C -0.930 -0.341 -0.525
C -0.784 0.270 -1.765
C 0.145 1.296 -1.941
C 0.299 1.976 -3.270
C 0.923 1.699 -0.849
C 0.782 1.093 0.390
H -2.089 -1.568 2.320
H -0.992 -0.066 1.630
H 1.151 -2.436 1.083
H 0.258 -3.163 2.440
H -0.579 -2.822 0.918
H -1.671 -1.122 -0.394
H -1.391 -0.049 -2.603
H -0.132 2.976 -3.237
H -0.201 1.420 -4.059
H 1.350 2.082 -3.534
H 1.648 2.492 -0.981
H 1.403 1.406 1.220

Product (Å), at 0.62 eV:
C -0.019 -1.576 2.218
N -1.110 -1.850 2.814
C 0.923 -0.726 2.934
N 1.712 -0.052 3.446
C 0.428 -2.015 0.858
C -1.046 1.278 0.791
C -1.727 0.677 -0.262
C -1.097 0.499 -1.491
C 0.218 0.918 -1.689
C 0.885 0.759 -3.026
C 0.892 1.515 -0.622
C 0.269 1.695 0.609
H -1.683 -2.444 2.214
H -1.530 1.409 1.749
H 0.611 -1.142 0.230
H 1.359 -2.577 0.934
H -0.336 -2.637 0.396
H -2.747 0.347 -0.128
H -1.633 0.029 -2.306
H 0.745 1.652 -3.636
H 0.469 -0.085 -3.575
H 1.956 0.602 -2.915
H 1.916 1.838 -0.755
H 0.812 2.146 1.426

Changing bonds at start, saddle and product (Å; atoms numbered as listed): C1-C6 1.53, 2.02, 3.35; N2-H14 1.01, 1.44, 3.45; C6-H14 2.66, 1.36, 1.08